Lowest calculated barriers found (electronic energies, gas phase; reactants and products apart; closed-shell steps only; machine-learned potential)

reaction, barrier, reaction energy (kcal/mol)
FC1(C#CBr)O[SiH2]1 >> O=C(C#CBr)[SiH2]F  30.1 ± 0.5  -44.6 ± 0.5
C/C(N)=C\CCS >> CC1(N)CCCS1  38.8 ± 0.5  -15.7 ± 0.5
C/C(N)=C\CCS >> C=CC(C)N.C=S  48.8 ± 0.5  34.0 ± 0.5
C/C(N)=C\CCS >> CC(=N)CCCS  64.5 ± 0.5  -3.7 ± 0.5
C/C(N)=C\CCS >> C[C@@H](N)[C@H]1CCS1  66.8 ± 0.5  1.6 ± 0.5
C/C(N)=C\CCS >> C=C/C=C(\C)N.S  73.2 ± 0.5  16.8 ± 0.5
C/C(N)=C\CCS >> C/C=C(\C)N.C=S  73.2 ± 2.1  28.0 ± 0.5
C/C(N)=C\CCS >> C/C(N)=C\C(C)S  79.7 ± 0.5  0.1 ± 0.5
C/C(N)=C\CCS >> C.N=C=CCCS  107.1 ± 2.1  27.9 ± 0.5
C=NNC(CN)OC >> C=N/N=C/CN.CO  54.4 ± 0.6  15.2 ± 0.6
C=NNC(CN)OC >> C[N-]NC(C=[NH2+])OC  57.6 ± 0.7  56.4 ± 2.1
C=NNC(CN)OC >> C#N.COC(N)CN  64.4 ± 0.6  -12.9 ± 0.6
CC(=O)SS.O=C(Br)SCO >> Br.CC(=O)SSC(=O)SCO  29.4 ± 0.8  -5.8 ± 0.8
CC(=O)SS.O=C(Br)SCO >> CC(=O)SSC(O)(Br)SCO  41.7 ± 0.8  -0.4 ± 0.8
C[BH-](C)/[NH+]=C/CCC(C)=O >> C[BH-](C)[N+]1=CCCC1(C)O  66.5 ± 0.8  -8.5 ± 0.7
C[BH-](C)/[NH+]=C/CCC(C)=O >> C[BH-](C)[NH2+]/C=C/CC(C)=O  90.5 ± 0.8  7.4 ± 0.7
C#C/C(S)=C/O.C[C@@]1(F)C[C@@H]1N >> C=C=C(S)[C@@H](O)[C@H]1[C@H](N)[C@]1(C)F  60.7 ± 0.9  -19.2 ± 0.8
C=C(COC(C)Cl)B(C)C >> C=C=C.CB(C)OC(C)Cl  38.9 ± 0.7  -1.5 ± 0.7
C=C(COC(C)Cl)B(C)C >> C=C(C)B(C)C.CC(=O)Cl  41.4 ± 0.7  -2.3 ± 0.7
C=C(COC(C)Cl)B(C)C >> C=COCC(=C)B(C)C.Cl  41.4 ± 0.7  22.3 ± 0.7
C=C(COC(C)Cl)B(C)C >> CB(C)[C@@H]1CC[C@@H](Cl)OC1  89.3 ± 0.7  -14.6 ± 0.7
CCOC1OCC1=C=O >> C=O.CCOC=C=C=O  36.0 ± 0.4  12.0 ± 0.4
CCOC1OCC1=C=O >> C=C=C=O.CCOC=O  38.1 ± 0.4  1.4 ± 0.4
CCOC1OCC1=C=O >> CCOC(=O)C1=COC1  43.5 ± 0.4  -20.9 ± 0.4
CCOC1OCC1=C=O >> CC=O.O=CC1=COC1  48.2 ± 0.4  7.1 ± 0.4
CCOC1OCC1=C=O >> O=C[C@@]12CCO[C@@H]1OC2  65.5 ± 0.4  -25.4 ± 0.4
CCOC1OCC1=C=O >> CCOC1=C(C=O)CO1  72.3 ± 0.5  -10.8 ± 0.4